Calculated reactions, lowest barriers found (gas phase, no zero-point energy; reactants and products apart; closed-shell steps only; machine-learned potential)

# N#CC1(O)CSCO1
  N#CC(=O)CSCO   reaction energy 25 ± 2 kJ/mol, activation energy 186 ± 2 kJ/mol
  N=C=C(O)CSC=O   reaction energy 105 ± 2 kJ/mol, activation energy 281 ± 2 kJ/mol
  N#C/C(O)=C\SCO   reaction energy 50 ± 2 kJ/mol, activation energy 302 ± 2 kJ/mol
  CSCOC(=O)C#N   reaction energy -7 ± 2 kJ/mol, activation energy 380 ± 2 kJ/mol

---

# CCPSCC.CN(O)C(=N)N
  CCON(C)C(=N)N.CC[PH2]=S   reaction energy 10 ± 4 kJ/mol, activation energy 312 ± 9 kJ/mol